Lowest calculated barriers found (electronic energies, gas phase; reactants and products apart; closed-shell steps only)

reaction, barrier, reaction energy (kcal/mol)
N=Nc1nc(=N)o[nH]1 >> N=C=N/C(N=N)=[NH+]\[O-]  23.5 ± 0.6  15.1 ± 0.6
N=Nc1nc(=N)o[nH]1 >> N#N.N=c1[nH][c-][nH+]o1  28.3 ± 0.6  -35.8 ± 0.6
N=Nc1nc(=N)o[nH]1 >> N=C=N/C(N=N)=N\O  58.3 ± 0.6  9.8 ± 0.6
N=Nc1nc(=N)o[nH]1 >> N=C=NC(N=N)N=O  65.5 ± 0.6  32.0 ± 0.6
CNC(C)(C)C(/C=C/O)OC >> CNC(C)(C)C(CC=O)OC  62.7 ± 0.8  -7.7 ± 0.8
CNC(C)(C)C(/C=C/O)OC >> CO[C@H]1[C@H](CO)CNC1(C)C  103.7 ± 0.8  -15.4 ± 0.8
C=NC1(Cl)OC(=C)C(=C)O1 >> C=C1OC(Cl)=NCCC1=O  38.9 ± 0.7  -13.1 ± 0.7
C=NC1(Cl)OC(=C)C(=C)O1 >> C=C1CC1=O.C=NC(=O)Cl  65.4 ± 0.7  40.5 ± 0.7
C=NC1(Cl)OC(=C)C(=C)O1 >> C=NC1(Cl)OC2=C(CC2)O1  67.1 ± 0.7  38.6 ± 0.7
ClC1(Cl)CO1 >> O=C(Cl)CCl  46.0 ± 0.4  -33.4 ± 0.3
ClC1(Cl)CO1 >> O=CC(Cl)Cl  56.8 ± 2.0  -20.1 ± 0.4
CP1CC1(C)Cl >> C=C(C)P(C)Cl  49.3 ± 0.5  -19.4 ± 0.4
CP1CC1(C)Cl >> C/P=C(/C)CCl  50.0 ± 2.0  2.1 ± 0.4
CP1CC1(C)Cl >> C=PCC(C)Cl  60.0 ± 2.0  3.7 ± 0.4
CP1CC1(C)Cl >> C/P=C\C(C)Cl  63.8 ± 0.4  2.1 ± 0.4
CP1CC1(C)Cl >> C=PC(C)(C)Cl  67.7 ± 2.0  4.1 ± 0.4
CP1CC1(C)Cl >> CC1=PC1.CCl  102.7 ± 2.0  35.2 ± 0.4
CC1=C2NC12C=O.NC1=N[C]CC1 >> CC(=C=CO)C#N.N=C1CCC=N1  16.8 ± 0.9  -109.2 ± 0.9
C=C[C@H](F)[C@@H](C)CF >> C=C/C=C(/C)CF.F  62.0 ± 0.6  10.4 ± 0.6
C=C[C@H](F)[C@@H](C)CF >> C/C=C\F.C=CCF  63.1 ± 0.6  26.9 ± 0.6
C=C[C@H](F)[C@@H](C)CF >> C/C=C/F.C=CCF  63.5 ± 0.6  27.6 ± 0.6
C=C[C@H](F)[C@@H](C)CF >> CC(/C=C/CF)CF  63.5 ± 0.6  2.1 ± 0.6
C=C[C@H](F)[C@@H](C)CF >> C=CC(F)C(=C)C.F  63.6 ± 0.6  12.2 ± 0.6
C=C[C@H](F)[C@@H](C)CF >> C/C=C/F.C/C=C\F  64.7 ± 0.6  24.5 ± 0.6
C=C[C@H](F)[C@@H](C)CF >> C/C=C\F.C/C=C\F  64.7 ± 0.6  23.8 ± 0.6
C=C[C@H](F)[C@@H](C)CF >> C/C=C/F.C/C=C/F  64.8 ± 0.6  25.1 ± 0.6
C=C[C@H](F)[C@@H](C)CF >> C=C=CC(C)CF.F  74.7 ± 0.6  24.5 ± 0.6
C=C[C@H](F)[C@@H](C)CF >> FC[C@@H]1CCC[C@@H]1F  107.7 ± 0.6  -16.4 ± 0.6
CCC1(P)NN1C >> CCC(=P)NNC  38.7 ± 0.5  -14.3 ± 0.5
CCC1(P)NN1C >> CCC(=N)N(C)P  42.3 ± 2.1  -44.8 ± 0.5